Computed reactant, transition state and product (gas phase, electronic energies; machine-learned potential, ±0.5 kcal/mol)

CC1C=CCN1 → C=C/C=C\CN

Reactant (Å):
C 1.494 0.318 -1.103
C 0.736 0.344 0.218
C -0.512 1.184 0.133
C -1.603 0.438 0.278
C -1.233 -1.000 0.509
N 0.240 -1.001 0.586
H 2.367 -0.327 -1.024
H 0.850 -0.068 -1.893
H 1.823 1.320 -1.383
H 1.409 0.714 0.997
H -0.494 2.242 -0.083
H -2.623 0.784 0.197
H -1.582 -1.629 -0.315
H -1.671 -1.405 1.423
H 0.518 -1.207 1.533

Transition state (Å), 67.1 kcal/mol above it:
C 1.549 0.376 -1.092
C 0.832 0.448 0.225
C -0.410 1.276 0.268
C -1.535 0.565 0.269
C -1.274 -0.911 0.364
N 0.207 -0.992 0.279
H 2.631 0.459 -1.016
H 0.712 -1.064 -0.761
H 1.152 1.067 -1.834
H 1.467 0.577 1.103
H -0.355 2.353 0.215
H -2.537 0.962 0.215
H -1.723 -1.480 -0.449
H -1.623 -1.332 1.307
H 0.626 -1.596 0.979

Product (Å), at 11.7 kcal/mol:
C 1.951 1.890 -0.377
C 1.034 0.971 -0.050
C -0.341 1.033 -0.519
C -1.310 0.165 -0.189
C -1.131 -1.022 0.720
N -0.150 -1.969 0.176
H 2.967 1.823 -0.019
H -0.416 -2.236 -0.762
H 1.701 2.727 -1.017
H 1.309 0.127 0.569
H -0.587 1.855 -1.182
H -2.299 0.323 -0.598
H -2.111 -1.474 0.894
H -0.761 -0.690 1.692
H -0.136 -2.814 0.732

Changing bonds at start, saddle and product (Å; atoms numbered as listed): C1–H8 1.09, 1.70, 4.77; C2–N6 1.48, 1.57, 3.18; N6–H8 2.72, 1.16, 1.01


B/C(C)=C(\CC)NC → BC(C)/C(CC)=N/C

Reactant (Å):
B -2.010 -1.493 0.658
C -1.226 -0.700 -0.346
C -1.495 -0.849 -1.827
C -0.215 0.170 0.025
C 0.225 0.394 1.444
C 1.390 -0.522 1.822
N 0.498 0.830 -0.920
C 1.486 1.862 -0.683
H -2.848 -2.257 0.277
H -1.837 -1.404 1.836
H -0.616 -1.209 -2.374
H -1.803 0.093 -2.293
H -2.294 -1.568 -1.996
H -0.613 0.201 2.104
H 0.512 1.437 1.581
H 2.241 -0.391 1.153
H 1.075 -1.562 1.759
H 1.723 -0.320 2.838
H 0.214 0.690 -1.871
H 2.278 1.513 -0.023
H 1.934 2.126 -1.637
H 1.046 2.761 -0.250

Transition state (Å), 78.2 kcal/mol above it:
B -2.193 -1.230 0.564
C -1.165 -0.578 -0.257
C -1.205 -0.952 -1.898
C -0.098 0.316 0.126
C 0.409 0.372 1.536
C 1.493 -0.679 1.770
N 0.316 1.038 -0.867
C 1.379 2.012 -0.728
H -3.072 -1.872 0.071
H -2.122 -1.146 1.754
H -0.304 -1.508 -2.127
H -1.338 -0.215 -2.712
H -2.112 -1.538 -1.899
H -0.427 0.190 2.209
H 0.796 1.370 1.744
H 2.345 -0.522 1.109
H 1.099 -1.676 1.584
H 1.850 -0.637 2.798
H -0.962 0.226 -1.394
H 2.174 1.671 -0.062
H 1.813 2.206 -1.706
H 0.990 2.957 -0.341

Product (Å), at 11.4 kcal/mol:
B -1.655 -1.677 0.336
C -1.286 -0.464 -0.568
C -1.389 -0.712 -2.068
C -0.045 0.296 -0.154
C -0.012 0.827 1.265
C 0.965 0.074 2.167
N 0.879 0.430 -1.020
C 2.093 1.153 -0.695
H -2.318 -2.560 -0.109
H -1.370 -1.701 1.493
H -0.588 -1.367 -2.404
H -1.299 0.215 -2.630
H -2.343 -1.183 -2.303
H -1.013 0.767 1.690
H 0.253 1.886 1.241
H 1.987 0.164 1.807
H 0.718 -0.986 2.203
H 0.928 0.464 3.182
H -2.139 0.179 -0.257
H 2.892 0.440 -0.489
H 2.393 1.728 -1.568
H 2.013 1.831 0.159

Changing bonds at start, saddle and product (Å; atoms numbered as listed): N7–H19 1.00, 1.60, 3.12; C2–H19 2.52, 1.41, 1.11